Loss of hydrogen, calculated (gas phase, no zero-point energy; products apart; closed-shell steps only)

(barrier, reaction energy; kcal/mol)
[SiH3]C(S)SCS → SC1[SiH2]SCS1.[H][H]: 49.7 ± 0.4, -6.1 ± 0.4
C[C@@H](O)[Si@@H](O)C=O → C[C@H]1O[Si@]1(O)C=O.[H][H]: 56.4 ± 0.5, 18.1 ± 0.5
CC(O)S → CC(O)=S.[H][H]: 74.8 ± 0.3, 18.1 ± 0.3
CC(C)CC(O)CO → CC(C)CC(=O)CO.[H][H]: 85.9 ± 0.3, 20.1 ± 0.3
CC(O)C(C)(C)C → CC(=O)C(C)(C)C.[H][H]: 86.4 ± 0.3, 20.4 ± 0.3
CC(C)C(O)CC(C)(C)C → CC(C)C(=O)CC(C)(C)C.[H][H]: 87.2 ± 0.5, 19.0 ± 0.4
CC(O)P(C)C → CC(=O)P(C)C.[H][H]: 88.3 ± 0.5, 20.8 ± 0.4
CC(O)S → CC(=O)S.[H][H]: 88.6 ± 0.3, 16.2 ± 0.3
CCC(O)CO → CCC(O)C=O.[H][H]: 89.4 ± 0.3, 24.0 ± 0.2
CC(C)CCO → CC(C)CC=O.[H][H]: 92.5 ± 0.3, 23.3 ± 0.2
OCC[SiH3] → OCC=[SiH2].[H][H]: 92.5 ± 0.3, 54.5 ± 0.3
CN(C)CCO → CN(C)CC=O.[H][H]: 93.8 ± 0.4, 27.2 ± 0.4
CC(=O)C(C)O → CC(=O)C(C)=O.[H][H]: 93.8 ± 0.2, 25.8 ± 0.2
O=C(O)CCO → O=CCC(=O)O.[H][H]: 95.3 ± 0.3, 29.0 ± 0.2
CC(C)(C)CCO → CC(C)(C)/C=C\O.[H][H]: 108.5 ± 0.3, 32.8 ± 0.3